Computed reactions, easiest found (electronic energies, gas phase; relative to separate molecules; products apart, ions in contact; closed-shell steps only; machine-learned potential)

Start: C=C/C(O)=C/O.NC1(C=O)C=N1

| product | barrier (kcal/mol) | reaction energy (kcal/mol) |
|---|---|---|
| C=C[C@](O)(C=O)[C@H](O)[C@]1(N)C=N1 | 15.8 ± 0.8 | -17.9 ± 0.8 |
| C=C/C(O)=C/O[C@H](O)[C@]1(N)C=N1 | 35.0 ± 0.8 | -11.7 ± 0.8 |


Start: CNC(O)/C=C(/N)CNP

| product | barrier (kcal/mol) | reaction energy (kcal/mol) |
|---|---|---|
| CN.N/C(=C/C=O)CNP | 42.8 ± 0.7 | 3.9 ± 0.7 |
| CN/C=C/C(N)(O)CNP | 47.1 ± 0.7 | -3.7 ± 0.7 |
| C=N.NC(/C=C/O)CNP | 62.2 ± 0.7 | 24.9 ± 0.7 |
| C=C(N)CNP.CNC=O | 64.0 ± 0.7 | -3.2 ± 0.7 |
| CNC(O)CC(=N)CNP | 67.0 ± 0.7 | -5.6 ± 0.7 |


Start: C=CCCO.CN1C=CC1=N

| product | barrier (kcal/mol) | reaction energy (kcal/mol) |
|---|---|---|
| CN1C2=C[C@H]1[C@@H](CCO)CN2 | 45.8 ± 0.8 | 20.8 ± 0.8 |


Start: Cc1ccc(C(Cl)CCC[O-])cc1

| product | barrier (kcal/mol) | reaction energy (kcal/mol) |
|---|---|---|
| Cc1ccc([C-](Cl)CCCO)cc1 | 14.3 ± 0.9 | 5.2 ± 0.9 |
| Cc1ccc(/C=C/CCO)cc1.[Cl-] | 24.2 ± 0.9 | -38.9 ± 0.9 |
| Cc1ccc(C(Cl)C[CH-]CO)cc1 | 46.2 ± 0.9 | 29.5 ± 0.9 |
| Cc1ccc(C(Cl)CC[CH-]O)cc1 | 66.7 ± 0.9 | 38.6 ± 0.9 |


Start: OC1=C(O/N=C/F)NSC1

| product | barrier (kcal/mol) | reaction energy (kcal/mol) |
|---|---|---|
| O=C1NSCC1(O)/N=C/F | 14.7 ± 0.7 | -65.3 ± 0.7 |
| FC1NOC2=C(CSN2)O1 | 61.4 ± 0.8 | -6.2 ± 0.7 |


Start: OC1CNC/C1=N\CCl

| product | barrier (kcal/mol) | reaction energy (kcal/mol) |
|---|---|---|
| C=NC/C(CO)=N\CCl | 64.3 ± 0.7 | 14.2 ± 0.6 |


Start: FCOC1=NC1.SSCBr

| product | barrier (kcal/mol) | reaction energy (kcal/mol) |
|---|---|---|
| N=C(CSSCBr)OCF | 34.2 ± 2.1 | -55.3 ± 0.7 |
| FCO[C]NCSSCBr | 43.6 ± 0.7 | -21.0 ± 0.7 |
| BrCSSC1=NC1.OCF | 47.5 ± 0.7 | -4.9 ± 0.7 |
| C/N=C(/OCF)SSCBr | 48.5 ± 0.7 | -45.8 ± 0.7 |
| FCO[C]CNSSCBr | 56.7 ± 2.2 | 9.6 ± 0.7 |


Start: CC[C@H]1N(C)[C@@]1(O)F

| product | barrier (kcal/mol) | reaction energy (kcal/mol) |
|---|---|---|
| CCC1C(=O)N1C.F | 38.9 ± 0.6 | 10.4 ± 0.6 |
| CCC(NC)C(=O)F | 40.4 ± 0.6 | -29.3 ± 0.6 |
| CC[CH-]/[N+](C)=C(\O)F | 51.8 ± 0.6 | 34.9 ± 0.6 |
| CCC(F)/C(O)=N/C | 55.1 ± 0.6 | -20.6 ± 0.6 |
| C/C=C/C(O)(F)NC | 70.5 ± 0.6 | -17.0 ± 0.6 |